Computed reactions, easiest found (gas phase, no zero-point energy; reactants and products apart; closed-shell steps only; ±3 kJ/mol)

CC1(Cl)CCCC1=S

| product | barrier (kJ/mol) | reaction energy (kJ/mol) | kind |
|---|---|---|---|
| C=C1CCCC1=S.Cl | 208 | 73 | loss of hydrogen chloride |
| CC1(Cl)CCC=C1S | 232 | 3 |  |

---

C=C(S)CC[O-]

| product | barrier (kJ/mol) | reaction energy (kJ/mol) | kind |
|---|---|---|---|
| [CH-]=C(S)CCO | 48 | 35 | [1,5] hydrogen shift |
| S[C-]1CCOC1 | 68 | 32 | ring closure (ring of 5) |

---

CCC(S)C=O.CN/C=C(\N)S

| product | barrier (kJ/mol) | reaction energy (kJ/mol) | kind |
|---|---|---|---|
| CC[C@H](S)[C@@H](O)[C@@](N)(S)/C=N/C | 103 | -78 | addition |
| CC[C@H](S)[C@@H](O)[C@@H](NC)C(=N)S | 121 | -79 | addition |

---

OCCC(Cl)C(F)(F)F

| product | barrier (kJ/mol) | reaction energy (kJ/mol) | kind |
|---|---|---|---|
| Cl.OC/C=C/C(F)(F)F | 289 | 77 | loss of hydrogen chloride |
| C=CC(Cl)C(F)(F)F.O | 293 | 62 | loss of water |
| Cl.OC/C=C\C(F)(F)F | 307 | 89 | loss of hydrogen chloride |
| OCCC(F)C(F)(F)Cl | 313 | 49 |  |
| OCC(Cl)CC(F)(F)F | 315 | -11 |  |
| F.OCCC(Cl)=C(F)F | 337 | 139 | loss of hydrogen fluoride |
| F.FC1(F)OCCC1Cl | 340 | 18 | loss of hydrogen fluoride |
| O=CCC(Cl)C(F)(F)F.[H][H] | 385 | 112 | loss of hydrogen |
| C=O.CC(Cl)C(F)(F)F | 406 | 79 | loss of formaldehyde |